Loss of hydrogen sulfide, calculated (gas phase, no zero-point energy; products apart; closed-shell steps only; from a machine-learned potential)

reaction energy, barrier in kcal/mol
C[C@@](O)(S)[C@H]1C=CCO1 → CC(=O)C1C=CCO1.S: 10.1 ± 0.6, 47.0 ± 0.7
CC(S)N(CF)NCN → C=CN(CF)NCN.S: 18.5 ± 0.6, 49.0 ± 0.6
CC(=O)CNNS → CC(=O)CN=N.S: 6.1 ± 0.5, 36.8 ± 0.5
OCCCNPS → OCCCN=P.S: 41.3 ± 0.5, 59.2 ± 0.5
CC1=CC[C@@](C)(CO)[C@]1(S)Cl → CC1=C(Cl)C(C)(CO)C=C1.S: 15.3 ± 0.8, 49.0 ± 0.8
CC[C@@]1(C)ON[C@@]1(S)Cl → CCC1(C)ON=C1Cl.S: 9.3 ± 0.6, 53.4 ± 0.7
C=C(NCS)C1=CCC1 → C=NC(=C)C1=CCC1.S: 21.1 ± 0.6, 48.7 ± 0.6
CCC(S)CC(=O)CCP → C/C=C\CC(=O)CCP.S: 21.7 ± 0.7, 73.3 ± 0.7
CC[C@@](N)(S)[C@]1(Cl)S[C@@H]1N → CCC(=N)[C@]1(Cl)S[C@@H]1N.S: 16.2 ± 0.7, 38.7 ± 0.7
NC(N)P(CO)OS → NC(N)=[P+]([O-])CO.S: -13.9 ± 0.6, 30.9 ± 2.1
CC1(N(S)S)CC1=N → C/C(CC#N)=N\S.S: -40.7 ± 0.6, 42.2 ± 0.6
N=C(CCS)C(N)S → N=CC(=N)CCS.S: 16.1 ± 0.6, 46.5 ± 0.6